Lowest calculated barriers found (electronic energies, gas phase; reactants and products apart)

{
  "reactant": "C=CC(C)=S.CC#CNSC",
  "reactions_kcal_mol": [
    {
      "product": "CSN=C=C(C)C(C)C(C)=S",
      "reaction_energy": -38.0,
      "barrier": 23.5,
      "error": 0.8,
      "type": "addition"
    }
  ]
}

{
  "reactant": "C=C=NC(C)(O)N=C",
  "reactions_kcal_mol": [
    {
      "product": "C=NC(C)=O.CC#N",
      "reaction_energy": -20.9,
      "barrier": 21.8,
      "error": 0.6
    },
    {
      "product": "C=NC(=C)O.CC#N",
      "reaction_energy": -6.3,
      "barrier": 35.0,
      "error": 0.6
    },
    {
      "product": "C#N.C=C/N=C(/C)O",
      "reaction_energy": -11.2,
      "barrier": 40.1,
      "error": 0.6,
      "type": "loss of hydrogen cyanide"
    },
    {
      "product": "C=C=NC(C)=O.C=N",
      "reaction_energy": 9.2,
      "barrier": 42.0,
      "error": 0.6
    },
    {
      "product": "C=C=N.C=NC(C)=O",
      "reaction_energy": 7.0,
      "barrier": 45.7,
      "error": 0.6
    }
  ]
}

{
  "reactant": "C1=CCC=C1.CC(N)=O",
  "reactions_kcal_mol": [
    {
      "product": "CC(N)(O)C1C=CC=C1",
      "reaction_energy": 1.8,
      "barrier": 34.3,
      "error": 0.6,
      "type": "addition"
    },
    {
      "product": "C[C@@]1(N)O[C@H]2C=C[C@@H]1C2",
      "reaction_energy": 7.0,
      "barrier": 37.8,
      "error": 0.6,
      "type": "[4+2] cycloaddition"
    },
    {
      "product": "NC(=O)CC1C=CCC1",
      "reaction_energy": -18.6,
      "barrier": 53.5,
      "error": 0.6,
      "type": "addition"
    },
    {
      "product": "C[C@@H]1C=CC[C@@H]1C(N)=O",
      "reaction_energy": -19.3,
      "barrier": 76.9,
      "error": 2.1
    }
  ]
}